Calculated reaction energies (electronic energies, gas phase; reactants and products apart; from a machine-learned potential, ±3 kJ/mol)

Start: CC(=O)N=[N+]=[N-].F
* CC(O)(F)N=[N+]=[N-], ΔE 0 kJ/mol
* CC(=O)F.[N-]=[N+]=N, ΔE +12 kJ/mol

* * *

Start: F.[N-]=[N+]=NC(=O)CC=O
* O=CCC(=O)F.[N-]=[N+]=N, ΔE +17 kJ/mol

* * *

Start: C[Si](C)(C)CC(=O)N=[N+]=[N-].OO
* C[Si](C)(C)CC(O)(N=[N+]=[N-])OO, ΔE -8 kJ/mol

* * *

Start: N#CCC(=O)N=[N+]=[N-].S
* N#CCC(O)(S)N=[N+]=[N-], ΔE -3 kJ/mol
* N#CCC(=O)S.[N-]=[N+]=N, ΔE +14 kJ/mol
* N#CCC(=O)N(S)N=N, ΔE +12 kJ/mol
* [N-]=[N+]=NC(=O)CC(=N)S, ΔE -38 kJ/mol

* * *

Start: BO.[N-]=[N+]=NC(=O)Cc1cccs1
* O[BH-]1N=[NH+]N=C(Cc2cccs2)O1, ΔE -135 kJ/mol

* * *

Start: BO.CC(=O)N=[N+]=[N-]
* CC1=N[NH+]=N[BH-](O)O1, ΔE -135 kJ/mol
* CC(=O)NBO.N#N, ΔE -472 kJ/mol